Calculated reaction energies (electronic energies, gas phase; relative to separate molecules; products apart, ions in contact; closed-shell steps only; from a machine-learned potential, ±0.6 kcal/mol)

**C=CN(C)C(=C)C(S)C(C)C**
* C#CC(S)C(C)C.C/C=N\C, energy change 34 kcal/mol
* C=CN(C)C(=C)C=S.CCC, energy change 20 kcal/mol
* C=CN(C)C=C.CC(C)C=S, energy change 20 kcal/mol
* C=C1[C@@H](S)[C@H](C)CCCN1C, energy change -14 kcal/mol

**CC#COCC.Cn1[nH]n(F)occ1N**
* C/C=C(\OCC)C1ON(F)NN(C)C1=N, energy change -62 kcal/mol

**CO[C@@]12CC[C@@H]1[C@H]2C**
* C=CC1(OC)CCC1, energy change -8 kcal/mol
* CCC1(OC)C=CC1, energy change -5 kcal/mol

**C=C(Cl)C(F)CN**
* C/C(Cl)=C\F.C=N, energy change 25 kcal/mol
* FC1C[NH2+]C[C-]1Cl, energy change 50 kcal/mol
* C/C(Cl)=C/F.C=N, energy change 25 kcal/mol
* C=C(Cl)/C=C/N.F, energy change 5 kcal/mol
* C[C@@]1(Cl)[C@H](N)[C@H]1F, energy change 11 kcal/mol
* C=C(Cl)/C=C\N.F, energy change 6 kcal/mol
* C=C(Cl)[C-](F)C[NH3+], energy change 64 kcal/mol
* NC[C@@H]1C[C@]1(F)Cl, energy change 11 kcal/mol
* C#CC(F)CN.Cl, energy change 34 kcal/mol
* C=C=C(F)CN.Cl, energy change 34 kcal/mol

**CC(C)(Cl)C(=N)C=S**
* C=C(C)C(=N)C=S.Cl, energy change 18 kcal/mol
* CC(C)(Cl)C#N.[CH]S, energy change 62 kcal/mol
* C=C(C)Cl.N=C=CS, energy change 36 kcal/mol
* CC(CCl)C(=N)C=S, energy change 2 kcal/mol
* C[C@@]1(Cl)C[C@@H](S)C1=N, energy change 4 kcal/mol

**C[C@@]1(O)CNO[C@@]1(Cl)C(=O)F**
* CC(O)(CN=O)/C(Cl)=C(\O)F, energy change 34 kcal/mol
* CC1(O)CN1.O=C(F)C(=O)Cl, energy change 0 kcal/mol

**CN1CNP1C.OC/C=C1\CN1**
* C[NH+]1CNP1C.[NH-]C1=CCOC1, energy change -2 kcal/mol

**N=C(CO)C1=C(F)C=CC1**
* N=C(CO)C1=CCC=C1F, energy change 2 kcal/mol
* N=C(CO)C1C=CC=C1F, energy change 8 kcal/mol
* N/C(CO)=C1\C=CC=C1F, energy change 0 kcal/mol
* N=C1CO[C@@]2(F)C=CC[C@H]12, energy change 6 kcal/mol
* NC1=C2CC=CC2(F)OC1, energy change -3 kcal/mol